Calculated reactions (gas phase, no zero-point energy; closed-shell steps only; ±0.6 kcal/mol)

OC[CH:1](CO)[OH+:2][BH2-:3][C@H]1O[C@@H]1F → F[C@H]1O[C@@H]1[BH:3][OH:2].OC[CH2:1]CO (fragmentation): broken C1–O2, B3–H4; formed C1–H4; barrier 58.9 kcal/mol

CC1=CCP(C)[C:1]1([CH3:2])[OH:3] → CC1=CCP(C)[C:1]1=[CH2:2].[OH2:3] (loss of water): broken C1–O3, C2–H4; formed O3–H4; barrier 63.7 kcal/mol

CP1C[CH:2]=[C:1](C)C1(C)[OH:3] → CP1C[CH2:2][C@@:1]2(C)[C@]1(C)[O:3]2 (rearrangement): broken O3–H4; formed C1–O3, C2–H4; barrier 67.5 kcal/mol

CC1=C[CH2:1]P(C)[C:2]1(O)[CH3:3] → CC1=C[CH:1]=P(C)=[C:2]1O.[CH4:3] (loss of methane): broken C1–H4, C2–C3; formed C3–H4; barrier 74.5 kcal/mol

CC1=C[CH2:1][P:2](C)C1(C)O → CC1=C[CH:1]=[PH:2](C)C1(C)O ([1,2] hydrogen shift): broken C1–H3; formed P2–H3; barrier 80.3 kcal/mol

CP1CC=[C:1](C)[C:2]1(C)[OH:3] → CP(C/C=[CH:1]/C)[C:2](C)=[O:3] (rearrangement): broken C1–C2, O3–H4; formed C1–H4; barrier 84.4 kcal/mol

CC1=CCP(C)[C:1]1([CH3:2])[OH:3] → CC1=CCP(C)[C:1]1=[O:3].[CH4:2] (loss of methane): broken C1–C2, O3–H4; formed C2–H4; barrier 85.0 kcal/mol